Loss of hydrogen sulfide, calculated barrier and reaction energy (electronic energies, gas phase; products apart; closed-shell steps only; ±0.6 kcal/mol)

(barrier, reaction energy; kcal/mol)
CSC[S+]1[BH2-]C1C(S)Br>>CSC[S+]1[BH2-]/C1=C/Br.S  72.4  +24.1
CCC/C=C(/N)S>>CCCC=C=N.S  61.2  +26.7
O/C(S)=C(/F)Cl>>O=C=C(F)Cl.S  53.7  +29.4
C=C(CCC)C(C)(O)S>>C=C(CCC)C(C)=O.S  41.0  +5.1
C/C=C/N([SiH3])C(N)S>>C/C=C/N([SiH3])C=N.S  30.9  +8.1
CCS/C(C)=C\CS>>C=CC(=C)SCC.S  61.4  +20.8
CCC(C)(S)C=N>>C/C=C(/C)C=N.S  62.1  +17.6
C[C@@H]1CO[C@](C)(N)C[C@H]1S>>CC1=CCC(C)(N)OC1.S  76.6  +19.0
CC(S)=C=CCF>>CC#C/C=C/F.S  63.0  +17.3
C=N[C@@H](C)[C@](C)(N)S>>C=NC(C)C(C)=N.S  40.1  +16.4
C=C(N)[C@@](C)(N)[C@H](N)S>>C=C(N)C(C)(N)C=N.S  48.1  +14.3
CCCO[C@@](S)(Cl)[C@H](C)O>>CCCO/C(Cl)=C(\C)O.S  61.6  +17.0